Calculated relative energies of isomers, kJ/mol (gas phase, electronic energies; best shapes found; from a machine-learned potential)

C1=NCOC/C=C/CSN=1  0
C[C@H]1[C@H]2COC=N[C@@]12N=S  38 ± 9
C=CC1COCN=C1N=S  52 ± 9
C=C=CCOCN=C=NS  126 ± 9

CCC1COCCCS1  0
C=C(CC)SCCCO  30 ± 3
C[C@H]1C[C@H]1SCCCO  68 ± 3

O=C1CCC(F)BO1  0
O=BC(F)CCC=O  31 ± 2
OC1=CCC(F)BO1  79 ± 2
O=C=CCC(F)BO  94 ± 2
C=C(F)BOC(=C)O  140 ± 2

C=C(C)/C(P)=C/C  0
C[C@H]1C[C@]2(C)P[C@H]12  13 ± 2
CC1=C(P)C(C)C1  13 ± 2
CCCC(C)=C=P  26 ± 2
C[C@H]1C[C@@H]2C[C@@]21P  49 ± 2

C=C(Br)/C(C)=N/C(C)=C\C  0
C=C(Br)C(=C)/N=C(/C)CC  3 ± 3
C=C(Br)C1=NC(C)(CC)C1  15 ± 3
CC/C(C)=N\C1=C(Br)CC1  23 ± 3

C/C(CO)=N/N  0
C=C(CO)NN  33 ± 2
CC1(NN)CO1  74 ± 2
C/C(CO)=[NH+]/[NH-]  80 ± 2

S/N=C/C1CCCNS1  0
S=NCC1CCCNS1  75 ± 9
C=NSC(CC)CN=S  136 ± 9

CC1(C(=S)Cl)C=CC1  0
ClC1(C2=CCC2)CS1  19 ± 2
CS/C(Cl)=C1\C=CC1  22 ± 2
C=CC=C=C(Cl)SC  44 ± 2
CSC(Cl)C1=CC=C1  179 ± 2

S=C(Br)C1CCC=N1  0
BrC1=CCCC=NS1  45 ± 2
BrC12CCC=CN1S2  79 ± 2
BrC1C2CC=CN=S12  168 ± 2

C=C1C[C@H](C)P(C)[C@@H]1C  0
C[C@H]1P(C)[C@@H]2C[C@@]1(C)C2  32 ± 3
C=CP(C)C(C)C(=C)C  75 ± 3
C=PC(C)C/C(C)=C/C  100 ± 3